Calculated reactions, lowest barriers found (gas phase, no zero-point energy; relative to separate molecules; machine-learned potential, ±3 kJ/mol)

Start: NC#CP(C=O)C1CO1
1. N=C=C=P(=CO)C1CO1; barrier 170 kJ/mol, ΔE = 134 kJ/mol
2. NC(=C=PC=O)CC=O; barrier 212 kJ/mol, ΔE = -119 kJ/mol
3. NC1=C=P[C@@H]([C@H]2CO2)O1; barrier 220 kJ/mol, ΔE = 16 kJ/mol
4. N=C=CP(C=O)C1CO1; barrier 314 kJ/mol, ΔE = -41 kJ/mol

Start: CB1COC1C.O=C(O)C1=NC1
1. CB(O)C(C)OCC(=O)C1=NC1; barrier 92 kJ/mol, ΔE = -234 kJ/mol